Computed reactions and their energies (electronic energies, gas phase; relative to separate molecules; products in contact; machine-learned potential, ±2 kcal/mol)

reaction, reaction energy (kcal/mol)
CC(C)=C(F)S.S=C=C1NCO1>>CC(C)=C(F)[S-].S=CC1=[NH+]CO1,-23.2